Calculated relative energies of isomers, kJ/mol (gas phase, electronic energies; best shapes found; from a machine-learned potential, ±3 kJ/mol)

CB(C)SC(C)CF < CB(C)SCCCF < CCBSCCCF < C[BH-](C)[S+]1CC1CF < C[BH-](C)[SH+]/C=C\CF
0, 1, 58, 175, 207

CC[C@]12CC[C@](O)(C1)C(=O)S2 < CCC1(CC)CC(=O)C(=O)S1 < CCC1(C)CCC(=O)C(=O)S1 < CCC1=CCC(O)(C(=O)S)C1 < C/C=C1/CCC(O)(C(=O)S)C1 < CCC1(SC=O)CC=C(O)C1 < CCC1(S[C]O)CCC(=O)C1
0, 43, 60, 70, 77, 100, 231

O=C1NC(=O)[C@@H]2[C@H]1C(=O)ON2O < O=C[C@H]1C(=O)NC(=O)[C@H]1[N+](=O)[O-] < O=CC1C(=O)NC(=O)/C1=[N+](/[O-])O < O=C/C=C/C(=O)NC(=O)ON=O
0, 61, 75, 111

CC(Br)CC(=O)C(=O)Cl < C[C@H]1CC(=O)[C@](Cl)(Br)O1 < C[C@H]1C=C(O)[C@](Cl)(Br)O1 < C=CCC(=O)C(O)(Cl)Br < C/C=C/C(=O)C(O)(Cl)Br < C=COC(Cl)(Br)C(=C)O
0, 24, 55, 70, 74, 165

CC(=O)C[C@H]1C(=O)NC(=O)[C@@H]1Br < C=C(O)C[C@H]1C(=O)NC(=O)[C@@H]1Br < CC(=O)CC(CBr)C(=O)N=C=O < CC(=O)C[C@H]1C(O)=NC(=O)[C@@H]1Br < CC(=O)C[C@H]1C(=O)N=C(O)[C@@H]1Br < CC(=O)CCC(Br)C(=O)N=C=O < CC(=O)/C=C/C(=O)NC(=O)CBr < CC(=O)CC(=C=O)C(Br)C(N)=O
0, 54, 71, 73, 76, 77, 116, 131

CC(=O)[C@H]1C(=O)NC(=O)[C@@H]1C(F)(F)F < C=C(O)[C@H]1C(=O)NC(=O)[C@@H]1C(F)(F)F < CC(=O)[C@H]1C(=O)N=C(O)[C@@H]1C(F)(F)F < CC(=O)[C@H]1C(O)=NC(=O)[C@@H]1C(F)(F)F < CC(=O)C(=C=O)C(C(N)=O)C(F)(F)F
0, 52, 63, 72, 98

C#C[C@H]1C(=O)NC(=O)[C@@H]1B(O)O < C=C=CC(B(O)O)C(=O)N=C=O < C#CCC(B(O)O)C(=O)N=C=O
0, 77, 79

C=C(O[C@H](C)C=O)[C@H](Cl)CF < C=C(O[C@H](C)C=O)[C@@H](Cl)CF < C/C=C/OCC(=O)C(Cl)CF < CC1COC/C(=C(/Cl)CF)O1 < C/C=C\OCC(=O)C(Cl)CF < C/C=C/OC/C(O)=C(/Cl)CF < C=CCOCC(=O)C(Cl)CF < C=CCOC/C(O)=C(/Cl)CF
0, 5, 10, 11, 21, 37, 38, 57

CC1(F)CC(CO)=CO1 < C=C(CO)C(=O)C(C)F < C=C(F)C(O)C(=C)CO < C=C(CO)[C@H]1O[C@]1(C)F < C=C(F)O/C=C(\C)CO
0, 31, 97, 102, 107

N=C1CC[C@H]2C(=O)NC(=O)[C@@H]12 < CC[C@H]1C(=O)NC(=O)[C@H]1C#N < CCC(CC#N)C(=O)N=C=O < CC[C@H]1C(O)=NC(=O)[C@H]1C#N < CC[C@H]1C(=O)N=C(O)[C@H]1C#N < CCCC(C#N)C(=O)N=C=O
0, 13, 71, 78, 82, 90